Computed reactant, transition state and product (electronic energies, gas phase; machine-learned potential, ±3 kJ/mol)

CC/C=C/CC1CC1 → C=C(C)C/C=C/CC

Start (Å)
C -0.7 0.5 -0.8
C 0.3 -0.2 -0.4
C 1.6 0.5 0.1
C -2.0 -0.2 -1.3
C -2.3 0.2 -2.8
C 1.9 0.2 1.5
C 0.8 0.2 2.5
C 1.6 -1.1 2.2
H -0.7 1.6 -0.8
H 0.3 -1.3 -0.5
H 1.5 1.5 -0.1
H 2.4 0.1 -0.5
H -2.8 0.1 -0.7
H -1.9 -1.2 -1.3
H -1.5 -0.1 -3.5
H -2.3 1.3 -2.9
H -3.2 -0.2 -3.1
H 2.8 0.7 1.8
H -0.2 0.3 2.2
H 1.0 0.7 3.5
H 1.0 -1.8 1.6
H 2.3 -1.5 2.9

Saddle point (Å), 291 kJ/mol above the start
C -0.7 0.4 -1.0
C 0.2 -0.3 -0.4
C 1.4 0.3 0.3
C -1.9 -0.2 -1.6
C -2.0 0.2 -3.1
C 1.4 -0.0 1.8
C 0.4 0.7 2.6
C 2.0 -1.3 2.2
H -0.7 1.5 -0.9
H 0.2 -1.4 -0.4
H 1.3 1.4 0.2
H 2.3 -0.0 -0.1
H -2.8 0.0 -1.1
H -1.9 -1.3 -1.6
H -1.2 -0.1 -3.7
H -2.1 1.3 -3.2
H -2.9 -0.2 -3.6
H 2.1 0.7 2.4
H 0.1 1.7 2.3
H 0.3 0.5 3.7
H 1.9 -1.7 3.2
H 2.7 -1.8 1.5

Product (Å), -41 kJ/mol from the start
C -0.7 0.5 -0.9
C 0.2 -0.4 -0.4
C 1.5 -0.1 0.3
C -1.9 0.2 -1.6
C -2.0 0.8 -3.0
C 1.5 -0.5 1.7
C 0.5 0.3 2.6
C 2.2 -1.5 2.2
H -0.4 1.6 -0.8
H -0.1 -1.5 -0.5
H 1.7 1.0 0.2
H 2.3 -0.6 -0.2
H -2.8 0.6 -1.1
H -2.1 -0.9 -1.6
H -1.2 0.3 -3.6
H -1.8 1.8 -3.0
H -2.9 0.5 -3.5
H 0.8 1.4 2.5
H -0.5 0.2 2.3
H 0.6 -0.0 3.6
H 2.2 -1.7 3.2
H 2.9 -2.0 1.5

Bond lengths, start to saddle to product (Å; atoms in order): C6–H18 1.08, 1.16, 2.14; C7–C8 1.51, 2.58, 2.48; C7–H18 2.19, 1.70, 1.09


CO[C@]1(F)O[C@H](O)SN1CN → COC(O)(F)N(CN)SC=O

Start (Å)
C 1.5 -2.1 -1.2
O 1.2 -1.2 -0.2
C -0.1 -0.9 -0.1
F -0.9 -2.0 0.1
O -0.6 -0.3 -1.3
C -1.8 0.4 -1.1
O -1.9 1.5 -1.9
S -1.9 0.7 0.7
N -0.4 0.0 1.0
C 0.7 1.1 1.2
N 0.3 1.8 2.4
H 1.0 -3.0 -1.1
H 2.6 -2.2 -1.2
H 1.2 -1.7 -2.2
H -2.6 -0.3 -1.4
H -1.4 2.2 -1.5
H 0.7 1.8 0.4
H 1.6 0.5 1.3
H 0.5 1.2 3.2
H 0.8 2.6 2.5

Saddle point (Å), 178 kJ/mol above the start
C 1.8 -2.0 -1.1
O 1.3 -1.1 -0.1
C -0.1 -1.0 -0.2
F -0.6 -2.2 0.3
O -0.6 -0.7 -1.3
C -2.2 0.7 -0.9
O -1.5 1.5 -1.7
S -2.1 0.3 0.8
N -0.5 -0.0 0.9
C 0.5 1.1 1.1
N 0.0 1.9 2.2
H 1.4 -3.0 -1.0
H 2.8 -2.0 -1.0
H 1.5 -1.6 -2.1
H -3.3 0.6 -1.2
H -0.6 1.1 -1.7
H 0.5 1.8 0.2
H 1.5 0.7 1.2
H 0.2 1.4 3.1
H 0.4 2.8 2.3

Product (Å), -33 kJ/mol from the start
C 2.0 -2.2 -0.4
O 1.2 -1.3 0.3
C 0.0 -0.9 -0.2
F -0.9 -1.9 -0.2
O 0.3 -0.5 -1.5
C -2.8 0.8 -0.7
O -2.1 0.8 -1.8
S -2.1 0.3 0.8
N -0.5 0.2 0.6
C 0.3 1.4 0.6
N 0.2 2.0 1.9
H 1.4 -3.1 -0.7
H 2.8 -2.5 0.2
H 2.3 -1.7 -1.4
H -3.8 1.0 -0.7
H -0.5 -0.0 -1.8
H -0.1 2.2 -0.1
H 1.3 1.2 0.2
H 0.8 1.5 2.6
H 0.6 3.0 1.9

Changing bonds at start, saddle and product (Å; atoms numbered as listed): O5–C6 1.41, 2.17, 3.38; O7–H16 0.96, 0.98, 1.82; O5–H16 2.56, 1.84, 0.97